Calculated reactions, lowest barriers found (electronic energies, gas phase; reactants and products apart; closed-shell steps only)

OC(Br)Cc1ccco1
→ Br.O=CCc1ccco1: activation energy 131 ± 3 kJ/mol   ΔE = 58 ± 3 kJ/mol  (loss of hydrogen bromide)
→ Br.O/C=C/c1ccco1: activation energy 183 ± 3 kJ/mol   ΔE = 75 ± 3 kJ/mol  (loss of hydrogen bromide)
→ C=C1CC=CO1.O=CBr: activation energy 197 ± 3 kJ/mol   ΔE = 127 ± 3 kJ/mol
→ O=CCC1(Br)C=CCO1: activation energy 261 ± 3 kJ/mol   ΔE = 46 ± 3 kJ/mol
→ Br/C=C/c1ccco1.O: activation energy 317 ± 3 kJ/mol   ΔE = 60 ± 3 kJ/mol  (loss of water)
→ O[C@@]1(Br)C[C@@]12C=CCO2: activation energy 352 ± 3 kJ/mol   ΔE = 144 ± 3 kJ/mol

---

CC/C(Br)=C(\F)Br
→ Br.CC=C=C(F)Br: activation energy 328 ± 2 kJ/mol   ΔE = 137 ± 2 kJ/mol  (loss of hydrogen bromide)

---

C[C@@H]([C@H](N)O)[C@H](F)C#N
→ C[C@@H](C=O)[C@H](F)C#N.N: activation energy 176 ± 3 kJ/mol   ΔE = 57 ± 3 kJ/mol  (loss of ammonia)
→ C[C@@H](C=N)[C@H](F)C#N.O: activation energy 238 ± 3 kJ/mol   ΔE = 64 ± 3 kJ/mol  (loss of water)
→ CCC(F)C#N.N=CO: activation energy 411 ± 3 kJ/mol   ΔE = 51 ± 3 kJ/mol

---

NC1=C(F)CC(OP)S1
→ NC(=S)/C(F)=C\COP: activation energy 271 ± 3 kJ/mol   ΔE = 18 ± 3 kJ/mol
→ NC(=S)C(F)/C=C/OP: activation energy 293 ± 3 kJ/mol   ΔE = 9 ± 3 kJ/mol
→ N=C=C(F)CC(S)OP: activation energy 317 ± 3 kJ/mol   ΔE = 141 ± 3 kJ/mol
→ [NH-]C1=C(F)CC(OP)[SH+]1: activation energy 337 ± 3 kJ/mol   ΔE = 273 ± 3 kJ/mol  ([1,3] hydrogen shift)
→ N[C@@H]1S[C@@H]2C[C@@]1(F)PO2: activation energy 358 ± 3 kJ/mol   ΔE = -56 ± 3 kJ/mol

---

C#[N+][O-].CC#CC(C)Br
→ Cc1cnoc1C(C)Br: activation energy 55 ± 3 kJ/mol   ΔE = -329 ± 3 kJ/mol  ([3+2] cycloaddition)
→ C=C=C(C(C)Br)[N+](=C)[O-]: activation energy 168 ± 3 kJ/mol   ΔE = -70 ± 3 kJ/mol  (addition)
→ CC(Br)C#CC/C=N\O: activation energy 199 ± 3 kJ/mol   ΔE = -133 ± 3 kJ/mol  (addition)
→ CC#CC(C)Br.[C-]#[N+]O: activation energy 220 ± 3 kJ/mol   ΔE = 61 ± 3 kJ/mol  (hydrogen shift, carried by another molecule)

---

COC1OC(C)(C)C(=O)C1=O
→ C=O.CC1(C)OC=C(O)C1=O: activation energy 204 ± 2 kJ/mol   ΔE = 32 ± 2 kJ/mol  (loss of formaldehyde)
→ C=C(C)C(=O)C(=O)C(O)OC: activation energy 290 ± 2 kJ/mol   ΔE = 18 ± 2 kJ/mol
→ C=C(C)OC(OC)C(O)=C=O: activation energy 305 ± 2 kJ/mol   ΔE = 142 ± 2 kJ/mol
→ C=C(C)OC(OC)C(=O)C=O: activation energy 322 ± 2 kJ/mol   ΔE = 89 ± 2 kJ/mol
→ CC1(C)OC2OCOC2=C1O: activation energy 325 ± 9 kJ/mol   ΔE = 49 ± 2 kJ/mol
→ COC1=C(O)C(=O)C(C)(C)O1: activation energy 357 ± 2 kJ/mol   ΔE = -47 ± 2 kJ/mol  ([1,3] hydrogen shift)

---

CC1C=C(CO)CCN1
→ CC1C=C(CO)[CH-]C[NH2+]1: activation energy 281 ± 3 kJ/mol   ΔE = 217 ± 3 kJ/mol  (hydrogen shift)
→ C=C/C=C(/CO)CCN: activation energy 293 ± 3 kJ/mol   ΔE = 62 ± 3 kJ/mol
→ C[C@@H]1C[C@]2(CCN1)CO2: activation energy 294 ± 3 kJ/mol   ΔE = 33 ± 3 kJ/mol
→ OCC1=CCCNCC1: activation energy 489 ± 3 kJ/mol   ΔE = 29 ± 3 kJ/mol

---

CCC1(C)CNN(C)C1=O
→ C[C@@H]1N(C)C(=O)[C@@]1(C)CN: activation energy 416 ± 9 kJ/mol   ΔE = -33 ± 3 kJ/mol
→ C=NN(C)C(=O)C(C)CC: activation energy 475 ± 3 kJ/mol   ΔE = 48 ± 3 kJ/mol

---

C#[N+][O-].CC(Br)C(F)(F)F
→ CC(O/N=C\Br)C(F)(F)F: activation energy 215 ± 9 kJ/mol   ΔE = -104 ± 3 kJ/mol
→ CC(Br)C(F)(F)F.[C-]#[N+]O: activation energy 292 ± 3 kJ/mol   ΔE = 61 ± 3 kJ/mol  (hydrogen shift, carried by another molecule)

---

CC([SiH3])C(=O)NN
→ CC=C=O.NN[SiH3]: activation energy 184 ± 2 kJ/mol   ΔE = 139 ± 2 kJ/mol
→ C/C([SiH3])=C(/O)NN: activation energy 257 ± 2 kJ/mol   ΔE = 91 ± 2 kJ/mol  ([1,3] hydrogen shift)
→ CC([SiH3])C1(O)NN1: activation energy 294 ± 2 kJ/mol   ΔE = 123 ± 2 kJ/mol
→ CC[SiH3].NN=C=O: activation energy 353 ± 2 kJ/mol   ΔE = 116 ± 2 kJ/mol

---

C=[N+](C)[O-].C[C@@H](Br)[C@H]1CO1
→ C[C@@H](ON(C)CBr)[C@H]1CO1: activation energy 182 ± 3 kJ/mol   ΔE = -56 ± 3 kJ/mol
→ C/C(Br)=C\CO.[CH]N(C)O: activation energy 187 ± 3 kJ/mol   ΔE = 83 ± 3 kJ/mol
→ C[C@@H](Br)[C@@H]1O[C@@H]1CN(C)O: activation energy 192 ± 3 kJ/mol   ΔE = -85 ± 3 kJ/mol  (addition)
→ [CH]N(C)O[C@H](CO)[C@@H](C)Br: activation energy 216 ± 3 kJ/mol   ΔE = 2 ± 3 kJ/mol

---

C[C@@H]1C[C@H]1OC(=O)N=O
→ CC(CC=O)ON=C=O: activation energy 226 ± 9 kJ/mol   ΔE = -84 ± 9 kJ/mol
→ CC1C=C1.O=NC(=O)O: activation energy 261 ± 9 kJ/mol   ΔE = 178 ± 9 kJ/mol
→ C=CCCOC(=O)N=O: activation energy 290 ± 9 kJ/mol   ΔE = -25 ± 9 kJ/mol
→ C/C=C(\C)OC(=O)N=O: activation energy 293 ± 9 kJ/mol   ΔE = -39 ± 9 kJ/mol